Lowest calculated barriers found (gas phase, electronic energies; reactants and products apart; closed-shell steps only)

reactant: CC1CCN(C#N)BO1
product: C=CCCN(BO)C#N
barrier: 68.3 ± 0.6 kcal/mol
reaction energy: +13.0 ± 0.6 kcal/mol

reactant: CC1CCN(C#N)BO1
product: C=CC(C)OBN=C=N
barrier: 79.2 ± 0.6 kcal/mol
reaction energy: +22.6 ± 0.6 kcal/mol

reactant: CC1CCN(C#N)BO1
product: CC1CCN=C=NBO1
barrier: 79.4 ± 0.6 kcal/mol
reaction energy: +19.1 ± 0.6 kcal/mol

reactant: CC1CCN(C#N)BO1
product: C/C=C/CN(BO)C#N
barrier: 80.0 ± 0.6 kcal/mol
reaction energy: +11.1 ± 0.6 kcal/mol

reactant: CC1CCN(C#N)BO1
product: C=CC(C)OBNC#N
barrier: 90.2 ± 0.6 kcal/mol
reaction energy: +16.2 ± 0.6 kcal/mol

reactant: CC1CCN(C#N)BO1
product: CC12CCN(BO1)C2=N
barrier: 114.1 ± 0.7 kcal/mol
reaction energy: +28.7 ± 0.6 kcal/mol


reactant: C/C=N/CC#CF
product: C=C=CF.CC#N
barrier: 33.0 ± 0.6 kcal/mol
reaction energy: -14.4 ± 0.5 kcal/mol

reactant: C/C=N/CC#CF
product: CC1N=CC=C1F
barrier: 61.7 ± 0.5 kcal/mol
reaction energy: -53.0 ± 0.5 kcal/mol


reactant: C1=NCCN1.N[SiH](N)CO
product: N[Si](N)(CO)N1CCNC1
barrier: 31.2 ± 0.7 kcal/mol
reaction energy: -30.4 ± 0.7 kcal/mol

reactant: C1=NCCN1.N[SiH](N)CO
product: N[SiH](CO)NN1CCNC1
barrier: 93.8 ± 2.1 kcal/mol
reaction energy: +22.1 ± 0.7 kcal/mol


reactant: C[C@@H]1CCOC(=O)[C@H]1C=O
product: CC1CCOC(O)=C1C=O
barrier: 57.1 ± 0.4 kcal/mol
reaction energy: +0.4 ± 0.4 kcal/mol

reactant: C[C@@H]1CCOC(=O)[C@H]1C=O
product: C=CCCOC(=O)/C=C/O
barrier: 60.6 ± 0.4 kcal/mol
reaction energy: +19.9 ± 0.4 kcal/mol

reactant: C[C@@H]1CCOC(=O)[C@H]1C=O
product: CC1CCOC(=O)/C1=C/O
barrier: 66.1 ± 0.4 kcal/mol
reaction energy: +3.3 ± 0.4 kcal/mol

reactant: C[C@@H]1CCOC(=O)[C@H]1C=O
product: C=C[C@@H](C)[C@H](C=O)C(=O)O
barrier: 68.3 ± 0.4 kcal/mol
reaction energy: +8.7 ± 0.4 kcal/mol

reactant: C[C@@H]1CCOC(=O)[C@H]1C=O
product: CC(CCO)C(=C=O)C=O
barrier: 69.1 ± 0.4 kcal/mol
reaction energy: +24.3 ± 0.4 kcal/mol

reactant: C[C@@H]1CCOC(=O)[C@H]1C=O
product: CC(CC=O)C(C=O)C=O
barrier: 75.7 ± 0.4 kcal/mol
reaction energy: +21.7 ± 0.4 kcal/mol

reactant: C[C@@H]1CCOC(=O)[C@H]1C=O
product: C[C@@H]1C[C@@H]2OC(=O)[C@H]1[C@@H]2O
barrier: 82.5 ± 0.4 kcal/mol
reaction energy: -5.6 ± 0.4 kcal/mol


reactant: C=C(C)C1CCSC=N1
product: C=C.C=C(C)/C=N/C=S
barrier: 48.8 ± 0.6 kcal/mol
reaction energy: +37.1 ± 0.7 kcal/mol

reactant: C=C(C)C1CCSC=N1
product: C1=NCSCC1.C=C=C
barrier: 75.7 ± 0.6 kcal/mol
reaction energy: +42.8 ± 0.6 kcal/mol

reactant: C=C(C)C1CCSC=N1
product: C=NC(CC=S)C(=C)C
barrier: 77.8 ± 0.6 kcal/mol
reaction energy: +24.7 ± 0.6 kcal/mol

reactant: C=C(C)C1CCSC=N1
product: C=CC(/N=C\S)C(=C)C
barrier: 79.3 ± 2.1 kcal/mol
reaction energy: +21.4 ± 0.6 kcal/mol


reactant: NC1=CN(F)C(=C=O)SCC1
product: NC1=CN=C(C(=O)F)SCC1
barrier: 11.5 ± 0.8 kcal/mol
reaction energy: -71.3 ± 0.8 kcal/mol

reactant: NC1=CN(F)C(=C=O)SCC1
product: F.NC1=CCSC(=C=O)N=C1
barrier: 12.1 ± 0.8 kcal/mol
reaction energy: -31.9 ± 0.8 kcal/mol

reactant: NC1=CN(F)C(=C=O)SCC1
product: NC1(F)C=NC(=C=O)SCC1
barrier: 12.7 ± 0.9 kcal/mol
reaction energy: -49.3 ± 0.8 kcal/mol

reactant: NC1=CN(F)C(=C=O)SCC1
product: N=C1CCSC(=C=O)N(F)C1
barrier: 56.4 ± 0.8 kcal/mol
reaction energy: -6.5 ± 0.8 kcal/mol


reactant: NC1=CC=NC1.O=S1N=COO1
product: NC1=CC(C2NS(=O)OO2)N=C1
barrier: 33.2 ± 0.8 kcal/mol
reaction energy: -10.0 ± 0.8 kcal/mol

reactant: NC1=CC=NC1.O=S1N=COO1
product: N=C1CN=CC1C1NS(=O)OO1
barrier: 37.3 ± 0.8 kcal/mol
reaction energy: -6.7 ± 0.9 kcal/mol


reactant: N=N[C@@H]1CCC[C@H]1N
product: N=CCCC/C=N/N
barrier: 46.6 ± 0.6 kcal/mol
reaction energy: +8.0 ± 0.6 kcal/mol

reactant: N=N[C@@H]1CCC[C@H]1N
product: N=[NH+][C-]1CCCC1N
barrier: 60.8 ± 0.6 kcal/mol
reaction energy: +12.8 ± 0.6 kcal/mol

reactant: N=N[C@@H]1CCC[C@H]1N
product: N.N=NC1C=CCC1
barrier: 78.2 ± 0.6 kcal/mol
reaction energy: +14.8 ± 0.6 kcal/mol

reactant: N=N[C@@H]1CCC[C@H]1N
product: N=CCCCCN=N
barrier: 92.3 ± 0.6 kcal/mol
reaction energy: +13.9 ± 0.6 kcal/mol

reactant: N=N[C@@H]1CCC[C@H]1N
product: CCCC(C=N)N=N
barrier: 102.4 ± 0.6 kcal/mol
reaction energy: +12.8 ± 0.6 kcal/mol